Ring opening, calculated barrier and reaction energy (electronic energies, gas phase; machine-learned potential)

barrier, reaction energy in kJ/mol
O[C@H]1N[C@]1(P)C(F)=S | O/C=[NH+]\C(P)=C(\F)[S-] | 104 ± 2 | -34 ± 2
CCC12OC=C1CO2 | CCC1=C(C=O)CO1 | 20 ± 1 | -211 ± 1
O=C1NC(Cl)C=C=C1Cl | C#C/C(Cl)=C([O-])\[NH+]=C\Cl | 177 ± 3 | 86 ± 3
C=NC1(O)SC=C1N(C)N | C=N/C(O)=C(\C=S)N(C)N | 66 ± 3 | -43 ± 3
O=C1SCC2=NC12 | [O-]C1=C[N+]#CCS1 | 133 ± 2 | 43 ± 2
O=NC(=O)N1NO1 | O=NC(=O)/N=[NH+]\[O-] | 114 ± 9 | -202 ± 9
C1=NC=NSN=1 | N#C/N=C\N=S | 29 ± 9 | 4 ± 9
C=C(O)CC1CC=C1Cl | C=C/C(Cl)=C/CC(=C)O | 156 ± 3 | -36 ± 3
CC1CC([SiH3])=C1S | C=C([SiH3])/C(S)=C/C | 144 ± 2 | -17 ± 2
C[C@H](O)[C@@]1(C)C=C[C]N1 | C/C(=C/C=C=N)C(C)O | 141 ± 3 | -44 ± 3